Calculated reactions and barriers (electronic energies, gas phase; products apart; machine-learned potential, ±0.6 kcal/mol)

reactant: C[C:1](C)([NH2:2])[S:3]CN
product: C[C:1](C)=[NH:2].NC[SH:3]
bonds: broken C1–S3, N2–H4; formed S3–H4
reaction energy: +15.1 kcal/mol
barrier: 41.9 kcal/mol

reactant: C[C:2](N)([CH3:1])[S:3]CN
product: C[C:2](N)=[CH2:1].NC[SH:3]
bonds: broken C1–H4, C2–S3; formed S3–H4
reaction energy: +18.9 kcal/mol
barrier: 50.1 kcal/mol

reactant: CC(C)(N)[S:1][CH2:2][NH2:3]
product: CC(C)(N)[SH:1].[CH2:2]=[NH:3]
bonds: broken S1–C2, N3–H4; formed S1–H4
reaction energy: +20.5 kcal/mol
barrier: 53.0 kcal/mol

reactant: C[C:2](SCN)([CH3:1])[NH2:3]
product: C[C:2](SCN)=[CH2:1].[NH3:3]
bonds: broken C1–H4, C2–N3; formed N3–H4
reaction energy: +15.8 kcal/mol
barrier: 75.7 kcal/mol

reactant: C[C:1](SCN)([CH3:2])[NH2:3]
product: C[C:1](SCN)=[NH:3].[CH4:2]
bonds: broken C1–C2, N3–H4; formed C2–H4
reaction energy: +10.6 kcal/mol
barrier: 100.7 kcal/mol

reactant: [O-]C(Cc1scc[cH:2]1)=[NH:1]
product: O=C(Cc1scc[c-:2]1)[NH2:1]
bonds: broken C2–H3; formed N1–H3
reaction energy: +19.4 kcal/mol
barrier: 21.2 kcal/mol

reactant: [O-]C(Cc1scc[cH:2]1)=[NH:1]
product: O=C1C[C-]2SC=C[CH:2]2[NH:1]1
bonds: formed N1–C2
reaction energy: +36.5 kcal/mol
barrier: 39.6 kcal/mol

reactant: [O-]C(Cc1cc[cH:2]s1)=[NH:1]
product: O=C1CC2=C[CH-][CH:2](S2)[NH:1]1
bonds: formed N1–C2
reaction energy: +45.2 kcal/mol
barrier: 62.9 kcal/mol

reactant: [O-]C(Cc1c[cH:2]cs1)=[NH:1]
product: O=C1CC2=C[CH:2]([CH-]S2)[NH:1]1
bonds: formed N1–C2
reaction energy: +73.3 kcal/mol
barrier: 75.9 kcal/mol

reactant: CC/[CH:1]=C(N[CH3:2])\C(N)=N\C
product: CC[CH2:1][C-]([NH+]=[CH2:2])/C(N)=N/C
bonds: broken C2–H3; formed C1–H3
reaction energy: +22.3 kcal/mol
barrier: 48.7 kcal/mol

reactant: CC/[CH:1]=C(\C(N)=N\C)[NH:2]C
product: CC/[C-:1]=C(\C(N)=N\C)[NH2+:2]C
bonds: broken C1–H3; formed N2–H3
reaction energy: +67.1 kcal/mol
barrier: 74.3 kcal/mol